Isomers, calculated energies in eV (gas phase, no zero-point energy; best shapes found; machine-learned potential, ±0.02 eV)

CC(N)COC(=P)C=O  0.00
C[C@@]1(N)CO[C@]1(P)C=O  0.26
CC(N)COC(P)=C=O  0.58
CC(N)COC1=[PH]=C1O  1.34

---

CC(=O)C(CC1CCC1)C(=O)O  0.00
O=CCC(CC1CCC1)C(=O)O  0.17
O=C(O)[C@@H](CC1CCC1)[C@H]1CO1  1.17

---

C[C@@H](Br)O[C@@H](C)CS  0.00
CCC(S)OCCBr  0.27
CC(CS)OCCBr  0.31

---

CC[C@@]1(O)CCO[C@@H]1C  0.00
CCOCCC(=O)CC  0.28
CCOC(C)C(=O)CC  0.29
C=CC(O)(CC)CCO  0.58